Computed barriers and reaction energies (gas phase, electronic energies; from a machine-learned potential)

OO[C:2]1([CH2:1]O)[CH:3]=C[O:4][O:5]1 → OO[C:2]([CH:3](C=[O:4])[CH2:1]O)=[O:5] (rearrangement): broken C1–C2, O4–O5; formed C1–C3; energy change -75.7 ± 0.4 kcal/mol, activation energy 17.6 ± 2.1 kcal/mol

OCC1(OO)[CH:1]=C[O:2][O:3]1 → OC[C@]1(OO)[C@@H:1](C=[O:2])[O:3]1 ([1,3] shift of a group): broken O2–O3; formed C1–O3; energy change -37.8 ± 0.4 kcal/mol, activation energy 27.6 ± 2.0 kcal/mol